Calculated reactions, lowest barriers found (gas phase, no zero-point energy; relative to separate molecules; ±3 kJ/mol)

reaction, barrier, reaction energy (kJ/mol)
C=CC(Br)N=C.O=C1OC1(O)Br>>C=N[C@@H](Br)[C@H]1COC(=O)[C@]1(O)Br  84  -249
COCC1=CC(C(C)=O)C=[NH+]1>>COCC1=CC(C(C)=[OH+])C=N1  222  114